Substituent effects on [R]CP(C)(C)=O ([1,3] hydrogen shift), calculated (gas phase, electronic energies; closed-shell steps only; lowest routes found)

R = dimethylamino: CN(C)CP(C)(C)=O → CN(C)C=P(C)(C)O

| R | barrier (kcal/mol) | reaction energy (kcal/mol) |
|---|---|---|
| cyclobutyl | 58.3 ± 0.6 | 37.3 ± 0.6 |
| isopropyl | 58.6 ± 0.6 | 38.2 ± 0.6 |
| trimethylsilyl | 53.8 ± 0.7 | 30.5 ± 0.6 |
| aminomethyl | 62.1 ± 0.5 | 35.5 ± 0.5 |
| silyl | 51.0 ± 0.4 | 27.2 ± 0.4 |
| carbamoyl | 55.7 ± 0.6 | 29.6 ± 0.6 |
| bromo | 56.5 ± 0.4 | 36.8 ± 0.4 |
| nitro | 49.8 ± 0.6 | 17.5 ± 0.6 |
| trifluoromethoxy | 57.3 ± 0.7 | 37.2 ± 0.7 |
| methoxy | 61.1 ± 0.5 | 42.2 ± 0.5 |
| oxiranyl | 55.7 ± 0.6 | 33.3 ± 0.6 |
| methyl | 59.6 ± 0.4 | 39.2 ± 0.4 |
| mercapto | 54.9 ± 0.4 | 31.9 ± 0.4 |
| dimethylamino | 58.4 ± 0.6 | 37.7 ± 0.6 |
| cyclopropyl | 59.2 ± 0.6 | 37.5 ± 0.6 |
| fluoromethyl | 54.2 ± 0.5 | 31.9 ± 0.5 |
| tert-butyl | 60.5 ± 0.6 | 38.5 ± 0.6 |
| dimethylphosphino | 53.2 ± 0.6 | 29.2 ± 0.6 |
| 4-fluorophenyl | 56.0 ± 0.8 | 32.8 ± 0.8 |
| formyl | 49.0 ± 0.5 | 21.6 ± 0.5 |
| difluoromethyl | 53.7 ± 0.6 | 31.2 ± 0.6 |
| 4-pyridyl | 54.1 ± 0.8 | 29.3 ± 0.8 |
| methylsulfinyl | 50.3 ± 0.6 | 21.2 ± 0.6 |
| 2-thienyl | 54.6 ± 0.7 | 31.6 ± 0.7 |
| cyanomethyl | 56.0 ± 0.6 | 35.4 ± 0.6 |
| isopropenyl | 56.9 ± 0.6 | 32.5 ± 0.6 |
| 4-cyanophenyl | 55.3 ± 0.9 | 29.2 ± 0.9 |
| chloro | 57.1 ± 0.4 | 37.5 ± 0.4 |
| methoxymethyl | 56.6 ± 0.6 | 34.7 ± 0.6 |
| methoxycarbonyl | 48.9 ± 0.6 | 17.3 ± 0.6 |
| amino | 59.2 ± 0.4 | 38.8 ± 0.4 |
| ethynyl | 52.5 ± 0.5 | 28.9 ± 0.5 |
| trifluoromethyl | 52.0 ± 0.6 | 29.0 ± 0.6 |
| ethyl | 59.2 ± 0.5 | 38.7 ± 0.5 |
| acetamido | 55.2 ± 0.6 | 30.7 ± 0.6 |
| benzyl | 59.9 ± 0.8 | 37.6 ± 0.8 |
| fluoro | 60.8 ± 0.4 | 43.7 ± 0.4 |
| 2-furyl | 54.6 ± 0.7 | 30.9 ± 0.7 |
| dihydroxyboryl | 57.9 ± 0.6 | 28.3 ± 0.6 |
| methylsulfonyl | 50.5 ± 0.6 | 22.3 ± 0.6 |
| hydroxy | 61.2 ± 0.4 | 42.9 ± 0.4 |
| hydroxymethyl | 61.4 ± 0.5 | 37.7 ± 0.5 |
| allyl | 58.7 ± 0.6 | 37.9 ± 0.6 |
| 4-chlorophenyl | 55.6 ± 0.8 | 31.7 ± 0.8 |
| carboxymethyl | 61.5 ± 0.6 | 34.4 ± 0.6 |
| methylthio | 54.3 ± 0.5 | 31.1 ± 0.5 |
| chloromethyl | 53.7 ± 0.5 | 32.8 ± 0.5 |
| propynyl | 54.0 ± 0.6 | 30.7 ± 0.6 |
| vinyl | 54.7 ± 0.5 | 31.4 ± 0.5 |
| 2-hydroxyethyl | 62.5 ± 0.6 | 41.0 ± 0.6 |
| cyano | 49.5 ± 0.5 | 24.1 ± 0.5 |
| 2-oxopropyl | 61.6 ± 0.6 | 34.3 ± 0.6 |
| 4-aminophenyl | 56.9 ± 0.8 | 34.3 ± 0.8 |